Calculated barriers (gas phase, no zero-point energy; relative to separate molecules; closed-shell steps only; from a machine-learned potential)

product, barrier (kcal/mol)

CCNC(C)(Cl)C(=O)C(N)=O
CC/N=C(/C)C(=O)C(N)=O.Cl	29.4 ± 0.8
CCN[C@](C)(Cl)[C@@]1(O)OC1=N	55.4 ± 0.8
CCN[C@](C)(Cl)[C@]1(O)NC1=O	59.5 ± 0.8
CC/N=C(/C)Cl.NC(O)=C=O	69.8 ± 0.8
C=C(NCC)C(=O)C(N)=O.Cl	77.7 ± 0.8

* * *

CO[C@H]1C[C@@H](C)C1=C=O
C=O.CC1CC=C1C=O	52.5 ± 0.4
C=CCC(C#CO)OC	61.0 ± 0.4
C=CC.COC=C=C=O	66.5 ± 0.4
CC1C=CC1=C=O.CO	71.9 ± 0.4
COC1CC(C)=C1C=O	82.7 ± 0.4
CO[C@H]1[C@H]2[C@@H](C)[C@@]21C=O	96.0 ± 0.5

* * *

C/C=C1/N=C(N=C=O)C(=O)O1
C=CC1=NC(N=C=O)C(=O)O1	89.5 ± 0.8
C=CC1N=C(N=C=O)C(=O)O1	94.4 ± 0.8
CC=C=NC1(N=C=O)OC1=O	94.7 ± 0.8

* * *

BCC1CC1=C.O[C@H]1C[C@H]1S
C=C1C[C@H]1CBC[C@@H](S)CO	19.7 ± 0.8
BC[C@@H]1C[C@@]1(C)S[C@@H]1C[C@@H]1O	48.3 ± 0.8

* * *

C/C=C(\C)C(C)OCC
C/C=C(\C)CC.CC=O	47.2 ± 0.4
C/C=C(\C)C(C)O.C=C	73.6 ± 0.4

* * *

C#C/C(=C/C=C\C)C(=O)Cl
C#CC1=C(Cl)OC(C)C=C1	27.3 ± 0.7
C#CC(=C=O)/C=C\C(C)Cl	36.4 ± 0.7
C#CC(/C=C\C=C)C(=O)Cl	42.8 ± 0.7
C#C/C(C=C=CC)=C(/O)Cl	45.1 ± 0.7

* * *

F/C(Br)=C\C=S.NC#CS
NC(=C=S)C(S)/C=C(\F)Br	8.2 ± 0.7
NC(=C=S)[C@H](C=S)[C@@H](F)Br	14.3 ± 0.8
NC#CSC(S)/C=C(\F)Br	24.8 ± 0.7
N=C=C(S)[C@H](C=S)[C@@H](F)Br	29.8 ± 0.7

* * *

C[C@H]1CN[C@]2(C)O[C@]12C
C=C1NC[C@H](C)[C@@]1(C)O	39.6 ± 0.6
CC1=NC[C@H](C)[C@@]1(C)O	55.4 ± 0.6
C=C1[C@@H](C)CN[C@]1(C)O	59.1 ± 0.6
CC1=C(C)C(C)(O)NC1	59.6 ± 0.6

* * *

CCC#C[C@]1(C)C[C@@H]1C
C=CCC(C)=C=CCC	41.8 ± 0.4
CC/C=C1/[C@@H]2[C@H](C)[C@]12C	92.1 ± 2.0

* * *

CC/C(=C(\C)O)C(C)(C)SO
CCC(C(C)=O)=C(C)C.OS	28.0 ± 0.8
CC/C(=C(\C)O)C(C)(C)[SH]=O	61.3 ± 0.8
C.CC/C(C(C)=O)=C(/C)SO	62.1 ± 0.8
CCC(C(C)=O)C(C)(C)SO	63.1 ± 0.8
C=C=C(CC)C(C)(C)SO.O	87.4 ± 0.8
C.CCC(=C=O)C(C)(C)SO	91.2 ± 0.8

* * *

C=C[C@H]1C[C@@H]2CO[C@@]1(S)C2=S
C=C[C@H]1C[C@H](CO)C(=S)C1=S	41.1 ± 0.8
C=CCCC1COC(=S)C1=S	66.0 ± 0.8
C=C[C@H]1C[C@@H](C=S)COC1=S	69.6 ± 0.8

* * *

O=C1C(=S)C2PN12
O=C1[C@H]([S-])[C@H]2P=[N+]12	31.7 ± 0.5
O=CC(=S)C1N=P1	35.8 ± 0.5
O=C=C(S)C1N=P1	36.9 ± 0.5
O=C=NPC=C=S	37.6 ± 2.1